Isomers by computed energy, kcal/mol (gas phase, electronic energies; best shapes found; ±0.6 kcal/mol)

isomer,energy
C=C(N)C(=C)[SiH2]OC,0.0
CO[SiH2]C1=C(N)CC1,4.0
C=C=C(N)C[SiH2]OC,17.1
CO[SiH2]C1(C)CC1=N,18.7